Lowest calculated barriers found (gas phase, electronic energies; relative to separate molecules; products apart, ions in contact; closed-shell steps only; machine-learned potential)

C#[N+][O-].CN(C)/C=C/C1CCC1

| product | barrier (kcal/mol) | reaction energy (kcal/mol) |
|---|---|---|
| CN(C)[C@@H]1ON=C[C@H]1C1CCC1 | 10.8 ± 0.8 | -47.4 ± 0.8 |

CN(C)/C=C/C(=O)O.Nc1ccccc1

| product | barrier (kcal/mol) | reaction energy (kcal/mol) |
|---|---|---|
| CN(C)[C@@H](CC(=O)O)[C@H]1C=CC=CC1=N | 41.8 ± 1.1 | 17.3 ± 1.1 |

CO[SiH](C)SSC

| product | barrier (kcal/mol) | reaction energy (kcal/mol) |
|---|---|---|
| COS[SiH](C)SC | 64.4 ± 0.5 | 34.6 ± 0.5 |
| CO[SiH](SC)SC | 68.3 ± 0.5 | -6.5 ± 0.5 |
| C=S.CO[SiH](C)S | 70.4 ± 0.5 | 29.2 ± 0.5 |
| C.CO[Si]1(C)SS1 | 70.8 ± 0.5 | -6.4 ± 0.5 |
| C=O.C[SiH2]SSC | 77.4 ± 0.5 | 51.0 ± 0.5 |
| CO[SiH](C)S(C)=S | 78.1 ± 0.5 | 21.2 ± 0.5 |

Cl.O=C=CCc1ccccc1

| product | barrier (kcal/mol) | reaction energy (kcal/mol) |
|---|---|---|
| O=C(Cl)CCc1ccccc1 | 16.6 ± 0.8 | -29.9 ± 0.8 |
| O/C(Cl)=C\Cc1ccccc1 | 38.4 ± 0.8 | -10.6 ± 0.8 |
| O=C=CCC1(Cl)C=CC=CC1 | 43.4 ± 0.8 | 14.2 ± 0.8 |

CN(C)/C=C/C(C)(C)C.NO

| product | barrier (kcal/mol) | reaction energy (kcal/mol) |
|---|---|---|
| CN(C)C(CC(C)(C)C)ON | 35.4 ± 0.8 | -15.3 ± 0.8 |
| CN(/C=C/C(C)(C)C)CO.N | 71.1 ± 2.1 | -42.9 ± 0.8 |

C=c1onc(C)c1=C.PC1C=C1

| product | barrier (kcal/mol) | reaction energy (kcal/mol) |
|---|---|---|
| Cc1noc(C)c1CPC1C=C1 | 19.7 ± 2.2 | -45.1 ± 0.8 |
| C=C1ON=C(C)[C@@]1(C)[C@@H]1C=C1P | 28.9 ± 0.9 | -29.1 ± 0.8 |

CC([OH2+])c1ccc(Cl)cc1

| product | barrier (kcal/mol) | reaction energy (kcal/mol) |
|---|---|---|
| CC(O)C1C=C[C+](Cl)C=C1 | 30.6 ± 0.7 | 10.4 ± 0.7 |
| C.[OH+]=Cc1ccc(Cl)cc1 | 55.1 ± 0.7 | 1.2 ± 0.7 |

C/N=N/C1=CS1.CONC(=O)Br

| product | barrier (kcal/mol) | reaction energy (kcal/mol) |
|---|---|---|
| CN/N=C1/SC1N(OC)C(=O)Br | 20.6 ± 0.9 | -44.1 ± 0.8 |

C=CC=C.CC(=O)C/C=C\N(C)C

| product | barrier (kcal/mol) | reaction energy (kcal/mol) |
|---|---|---|
| CC(=O)C[C@@H]1CC=CC[C@@H]1N(C)C | 27.5 ± 0.9 | -41.2 ± 0.9 |

C=COC.O=C=Cc1ccncc1

| product | barrier (kcal/mol) | reaction energy (kcal/mol) |
|---|---|---|
| CO[C@@H]1CC(=O)C=C2C=CN=C[C@H]21 | 28.2 ± 0.9 | -20.7 ± 0.9 |
| CO[C@@H]1C[C@@H]2C=N[C@H]1C=C2C=C=O | 33.4 ± 0.9 | -2.9 ± 0.9 |
| CO[C@@H]1C[C@@H]2C=NC=CC2=CC1=O | 37.8 ± 0.9 | -18.1 ± 0.9 |

O=c1ocns1.ON=C1SS1

| product | barrier (kcal/mol) | reaction energy (kcal/mol) |
|---|---|---|
| OC1(ON=C2SS2)OC=NS1 | 40.0 ± 0.8 | 3.5 ± 0.8 |
| O=NC1(C2(O)OC=NS2)SS1 | 42.3 ± 0.8 | 9.1 ± 0.8 |
| O=NC1(OC2OC=NS2)SS1 | 68.9 ± 2.1 | 22.1 ± 0.8 |

C=CN(C)C.O=[O+][O-]

| product | barrier (kcal/mol) | reaction energy (kcal/mol) |
|---|---|---|
| CN(C)C1COOO1 | -1.3 ± 0.6 | -56.2 ± 0.6 |